Calculated barriers (gas phase, electronic energies; relative to separate molecules; closed-shell steps only; machine-learned potential)

{"reactant": "CB1CC(N)=C1N=C=O", "reactions_kcal_mol": [{"product": "CB1CC(=N)/C1=N\\C=O", "barrier": 63.2, "error": 0.6, "type": "[1,5] hydrogen shift"}, {"product": "CB1CC2=C1N=C(O)N2", "barrier": 70.5, "error": 0.6}, {"product": "CB=C(N=C=O)C(C)=N", "barrier": 77.8, "error": 0.6}, {"product": "CB1CC(=N)C12N=C2O", "barrier": 86.5, "error": 0.6}]}

* * *

{"reactant": "C=C(S)C(N)=O.[SiH3]C1CCO1", "reactions_kcal_mol": [{"product": "C=C(S)[C@@H](N)O[SiH2][C@H]1CCO1", "barrier": 34.9, "error": 0.8, "type": "addition"}, {"product": "N/C(O)=C(\\S)C[SiH2]C1CCO1", "barrier": 42.0, "error": 0.8, "type": "addition"}, {"product": "N/C(O)=C(\\S)C[C@@H]1CO[C@H]1[SiH3]", "barrier": 55.4, "error": 0.8, "type": "addition"}]}

* * *

{"reactant": "C=C=C(N)OCO", "reactions_kcal_mol": [{"product": "C=CC(N)=O.C=O", "barrier": 15.5, "error": 0.5, "type": "loss of formaldehyde"}, {"product": "CC#CN.O=CO", "barrier": 47.8, "error": 0.5, "type": "loss of formic acid"}, {"product": "C=C=C(N)O.C=O", "barrier": 50.4, "error": 0.5, "type": "loss of formaldehyde"}, {"product": "CC1=C(N)OCO1", "barrier": 58.6, "error": 0.6}]}

* * *

{"reactant": "C#CCOC#CCCC", "reactions_kcal_mol": [{"product": "C=C=CC(=C=O)CCC", "barrier": 21.6, "error": 0.4, "type": "[3,3] sigmatropic shift"}, {"product": "C#CCOC=C=C.C=C", "barrier": 56.6, "error": 0.4, "type": "loss of ethylene"}]}

* * *

{"reactant": "C/C=C1\\OCC1(C)N", "reactions_kcal_mol": [{"product": "C[C@@H]1C[C@@](C)(N)C1=O", "barrier": 51.5, "error": 2.1, "type": "[1,3] shift of a group"}, {"product": "CC[C@@]12N[C@]1(C)CO2", "barrier": 73.1, "error": 0.6}, {"product": "C/C=C1\\O[CH-]C1(C)[NH3+]", "barrier": 74.2, "error": 0.6, "type": "[1,3] hydrogen shift"}, {"product": "C=C1CO/C1=C\\C.N", "barrier": 76.3, "error": 0.6, "type": "loss of ammonia"}]}

* * *

{"reactant": "C=C(S)/C=N/S.CC1=C(F)P1O", "reactions_kcal_mol": [{"product": "C=C(S)[C@@H](N=S)[C@@]1(F)[C@H](C)P1O", "barrier": 25.9, "error": 0.9, "type": "addition"}, {"product": "C[C@@]12N(S)C=C(S)C[C@]1(F)P2O", "barrier": 26.0, "error": 0.9, "type": "[4+2] cycloaddition"}, {"product": "C[C@@]12CC(S)=CN(S)[C@]1(F)P2O", "barrier": 26.1, "error": 0.8, "type": "[4+2] cycloaddition"}, {"product": "C[C@@]1(CC(=S)/C=N/S)[C@@H](F)P1O", "barrier": 28.9, "error": 0.9, "type": "addition"}]}

* * *

{"reactant": "N#CC1=NCCC(Br)=N1", "reactions_kcal_mol": [{"product": "C=N/C(C#N)=N\\C(=C)Br", "barrier": 42.7, "error": 0.6, "type": "ring opening"}, {"product": "N#CC1=NC(Br)CC=N1", "barrier": 45.1, "error": 0.6, "type": "[1,5] hydrogen shift"}, {"product": "N#CC1=NC(Br)=CCN1", "barrier": 52.4, "error": 0.6, "type": "[1,5] hydrogen shift"}, {"product": "N#CC1=NCC(CBr)=N1", "barrier": 86.8, "error": 0.7}]}

* * *

{"reactant": "ClC1=CCCO1.F[SiH2]C1CC1", "reactions_kcal_mol": [{"product": "F[SiH](OCC/C=C/Cl)C1CC1", "barrier": 46.4, "error": 0.8}, {"product": "F[Si@@H](C1CC1)[C@@]1(Cl)CCCO1", "barrier": 56.8, "error": 0.8, "type": "addition"}]}